Calculated reaction path (gas phase, no zero-point energy; from a machine-learned potential, ±1.5 kcal/mol)

C[C@H](O)[C@H](S)C(=S)[C@H](Cl)OF → C[C@H](O)[C@H](S)C(F)=S.O=CCl

Start (Å)
C 1.539 -0.625 1.382
C 1.088 -1.153 0.030
O 2.048 -0.930 -0.983
C -0.306 -0.636 -0.352
S -0.903 -1.391 -1.903
C -0.485 0.855 -0.502
S 0.661 1.913 -0.923
C -1.940 1.268 -0.255
Cl -2.290 2.968 -0.544
O -2.370 0.855 1.010
F -1.433 1.427 1.951
H 0.807 -0.864 2.154
H 1.676 0.455 1.363
H 2.488 -1.088 1.647
H 0.988 -2.238 0.087
H 2.165 0.025 -1.049
H -1.010 -0.990 0.402
H 0.198 -1.076 -2.599
H -2.588 0.679 -0.907

Saddle point (Å), 23 kcal/mol above the start
C 1.537 -0.622 1.425
C 1.042 -1.127 0.086
O 1.963 -0.853 -0.955
C -0.372 -0.637 -0.275
S -0.938 -1.359 -1.841
C -0.527 0.859 -0.395
S 0.519 1.950 -0.905
C -2.108 1.278 -0.337
Cl -2.358 3.014 -0.741
O -2.504 0.929 0.837
F -0.808 1.055 1.692
H 0.824 -0.848 2.214
H 1.669 0.460 1.414
H 2.491 -1.095 1.649
H 0.957 -2.214 0.114
H 2.375 -0.004 -0.775
H -1.078 -0.976 0.480
H 0.177 -1.042 -2.515
H -2.529 0.688 -1.162

Product (Å), -78 kcal/mol from the start
C 1.788 -0.986 1.580
C 1.139 -1.335 0.253
O 2.047 -1.213 -0.820
C -0.162 -0.525 0.002
S -0.941 -1.003 -1.554
C 0.114 0.947 0.120
S 0.732 1.951 -0.971
C -3.043 1.728 -0.879
Cl -4.172 3.063 -1.069
O -2.953 1.094 0.118
F -0.147 1.371 1.360
H 1.085 -1.110 2.402
H 2.143 0.046 1.586
H 2.642 -1.640 1.743
H 0.835 -2.381 0.250
H 2.351 -0.299 -0.863
H -0.877 -0.781 0.784
H 0.204 -1.045 -2.248
H -2.452 1.575 -1.786

Bond lengths, start to saddle to product (Å; atoms in order): C6–C8 1.53, 1.64, 3.40; O10–F11 1.45, 1.90, 3.08; C6–F11 2.69, 2.12, 1.34